Computed reactions and barriers (electronic energies, gas phase; relative to separate molecules; products apart, ions in contact; closed-shell steps only; machine-learned potential)

reactant: CN(C)[CH:2]([CH3:1])[Br:3]
product: CN(C)[CH:2]=[CH2:1].[BrH:3]
bonds: broken C1-H4, C2-Br3; formed Br3-H4
barrier: 23.9 ± 0.4 kcal/mol
reaction energy: 24.6 ± 0.5 kcal/mol

reactant: C[N:4](C)[CH:2]([CH3:1])[Br:3]
product: C[NH+:4](C)[CH:2]=[CH2:1].[Br-:3]
bonds: broken C1-H5, C2-Br3; formed N4-H5
barrier: 72.2 ± 0.4 kcal/mol
reaction energy: 29.4 ± 0.5 kcal/mol

reactant: CN([CH:1](C)[Br:2])[CH3:3]
product: CN1[CH:1](C)[CH2:3]1.[BrH:2]
bonds: broken C1-Br2, C3-H4; formed C1-C3, Br2-H4
barrier: 73.3 ± 0.6 kcal/mol
reaction energy: 31.9 ± 0.5 kcal/mol

reactant: C[CH:1]([Br:2])[N:3](C)[CH3:4]
product: C[CH:1]1[NH+:3](C)[CH2:4]1.[Br-:2]
bonds: broken C1-Br2, C4-H5; formed C1-C4, N3-H5
barrier: 73.6 ± 0.6 kcal/mol
reaction energy: 16.2 ± 0.5 kcal/mol

reactant: C[CH:1]([Br:2])[N:3](C)[CH3:4]
product: C/[CH:1]=[N:3]\C.[Br:2][CH3:4]
bonds: broken C1-Br2, N3-C4; formed Br2-C4
barrier: 75.3 ± 0.5 kcal/mol
reaction energy: 22.2 ± 0.4 kcal/mol

reactant: C[CH:1]([Br:2])[N:3](C)[CH3:4]
product: C[CH:1]([N:3](C)[Br:2])[CH3:4]
bonds: broken C1-Br2, N3-C4; formed C1-C4, Br2-N3
barrier: 84.7 ± 0.5 kcal/mol
reaction energy: 21.0 ± 0.4 kcal/mol

reactant: BrCC[C:1]#[CH:2].N[NH2:3]
product: N[NH:3][C:1](CCBr)=[CH2:2]
bonds: broken N3-H4; formed C1-N3, C2-H4
barrier: 66.7 ± 0.5 kcal/mol
reaction energy: -39.1 ± 0.5 kcal/mol

reactant: CP(C)[CH:2](Br)[CH2:1][O:3]c1cccc[cH:4]1
product: C1=CC(=[O:3])[CH2:4]C=C1.CP(C)[C:2](Br)=[CH2:1]
bonds: broken C1-O3, C2-H5; formed C4-H5
barrier: 55.5 ± 0.9 kcal/mol
reaction energy: 32.2 ± 0.9 kcal/mol

reactant: CP(C)[CH:2](Br)[CH2:1][O:3]c1ccccc1
product: CP(C)[C:2](Br)=[CH2:1].c1ccc([OH:3])cc1
bonds: broken C1-O3, C2-H4; formed O3-H4
barrier: 66.2 ± 0.9 kcal/mol
reaction energy: 13.4 ± 0.9 kcal/mol

reactant: CP(C)C(Br)COc1cc[cH:2]c[cH:1]1
product: CP(C)C(Br)COC1=CC=[C:2]=C[CH2:1]1
bonds: broken C2-H3; formed C1-H3
barrier: 111.8 ± 0.9 kcal/mol
reaction energy: 75.3 ± 0.9 kcal/mol